Computed reactions, easiest found (gas phase, electronic energies; reactants and products apart)

Reactions of CC1(F)SN=NC=NC1=C=O
* CC1(F)SC=NC1=C=O.N#N, barrier 17 ± 1 kcal/mol; reaction energy -75 ± 1 kcal/mol
* C/C(F)=C1\N=CN(N=S)C1=O, barrier 29 ± 1 kcal/mol; reaction energy -27 ± 1 kcal/mol
* C/C(F)=C1/N=CN(N=S)C1=O, barrier 33 ± 1 kcal/mol; reaction energy -28 ± 1 kcal/mol
* C/C(F)=C1\N=CN=NSC1=O, barrier 38 ± 1 kcal/mol; reaction energy -12 ± 1 kcal/mol


Reactions of C1CC1N1CS1.CN(C)CC=S
* CN(C)CC1SCN(C2CC2)S1, barrier 24 ± 1 kcal/mol; reaction energy -44 ± 1 kcal/mol


Reactions of CC=C=C(CO)CCS
* C=O.CCC#CCCS, barrier 44 ± 1 kcal/mol; reaction energy +19 ± 1 kcal/mol
* C=CS.CCC#CCO, barrier 57 ± 1 kcal/mol; reaction energy +27 ± 1 kcal/mol


Reactions of C=CCC(=N)N.O=C1[SiH2]C1F
* N=C(N)CCCOC1=C(F)[SiH2]1, barrier 33 ± 1 kcal/mol; reaction energy -22 ± 1 kcal/mol
* N=C(N)/C=C/CO[C@@H]1[SiH2][C@@H]1F, barrier 34 ± 1 kcal/mol; reaction energy -12 ± 1 kcal/mol
* N=C(N)CCCOC1=[SiH]C1F, barrier 48 ± 1 kcal/mol; reaction energy +4 ± 1 kcal/mol
* N=C(N)CCCC1(F)[SiH2]C1=O, barrier 65 ± 1 kcal/mol; reaction energy -27 ± 1 kcal/mol


Reactions of CC[C@@](O)(/C=N/S)[C@@H](N)F
* CCC(O)(C=N)/C=N/S.F, barrier 42 ± 1 kcal/mol; reaction energy +16 ± 1 kcal/mol


Reactions of CC1=C(P([SiH3])Br)C1
* C[C@@]12C[C@]1([SiH3])P2Br, barrier 31 ± 1 kcal/mol; reaction energy -18 ± 1 kcal/mol
* CC1=C(P[SiH2]Br)C1, barrier 48 ± 1 kcal/mol; reaction energy -16 ± 1 kcal/mol
* C[C@@H]1C[C@@]12[SiH2]P2Br, barrier 49 ± 1 kcal/mol; reaction energy -19 ± 1 kcal/mol
* Br.C=C1C/C1=P/[SiH3], barrier 49 ± 1 kcal/mol; reaction energy +35 ± 1 kcal/mol
* CC1=CC/1=P/Br.[SiH4], barrier 54 ± 1 kcal/mol; reaction energy +29 ± 1 kcal/mol
* Br.CC1=CC/1=P/[SiH3], barrier 56 ± 1 kcal/mol; reaction energy +33 ± 1 kcal/mol
* CC1=CC/1=P\Br.[SiH4], barrier 57 ± 1 kcal/mol; reaction energy +29 ± 1 kcal/mol


Reactions of CC1NN1C#CCF
* C=CNN=C=CCF, barrier 36 ± 1 kcal/mol; reaction energy -21 ± 1 kcal/mol
* C/C=[N+](/[NH-])C#CCF, barrier 44 ± 1 kcal/mol; reaction energy +16 ± 1 kcal/mol


Reactions of O=NC1OC(=O)O1
* O=C=O.O=CN=O, barrier 30 ± 1 kcal/mol; reaction energy -17 ± 2 kcal/mol